Isomers by computed energy, kJ/mol (gas phase, no zero-point energy; best shapes found)

N#CC(O)(F)Cc1ccccc1  0
N#C[C@@]1(F)CC2=CC=CC[C@@H]2O1  107 ± 4
N#C[C@@]1(F)C[C@H]2C=CC=C[C@@H]2O1  134 ± 4

---

C=CC(=O)Cc1ccc(F)cc1  0
O=C1CC2=C[C@@H]3C[C@H]1[C@H]2C=C3F  117 ± 4
FC1=CC=C2CC3=CC[C@@H]1[C@@H]2O3  227 ± 4
O=C1CC2=C[C@@H]3C(F)=C[C@H]2C[C@H]13  242 ± 4

---

CC(CS)/C(F)=N/S  0
C/C(CS)=C(\F)NS  51 ± 2
C[C@@H](C[S-])[C@@H](F)N=[SH+]  211 ± 9

---

O=C1CC=C=N[SiH2]C1  0
N#C/C=C\C(=O)C[SiH3]  31 ± 2
N#C/C=C\C(O)=C\[SiH3]  59 ± 2
N#C/C=C\C(=[OH+])C[SiH2-]  168 ± 2